Calculated relative energies of isomers, eV (gas phase, electronic energies; best shapes found; from a machine-learned potential)

C[C@@H]1C[C@H](C)C(=O)[C@@H]1N  0.00
C[C@@H]1C[C@H](C)[C@H](O)C1=N  0.26 ± 0.03
C/C=C(\N)C(=O)C(C)C  0.30 ± 0.03
CC1=C(O)[C@H](N)[C@H](C)C1  0.42 ± 0.03
C[C@@H]1C[C@H](C)[C@]2(O)N[C@H]12  0.82 ± 0.03

C[SiH2]N[C@@H]1N[SiH2]O[C@@H]1C=O  0.00
C[SiH2]NC1N[SiH2]C(O)=C1O  0.94 ± 0.03
C[SiH2]N[C@@H]1N[SiH2]C(=O)[C@H]1O  1.02 ± 0.03
C[SiH2]/N=C/N[SiH2]/C(O)=C\O  1.12 ± 0.03
C[SiH2]/N=C/C(O)C(=O)[SiH2]N  1.29 ± 0.03
C[SiH2]N1[C@@H]2N[SiH2][C@@]1(O)[C@H]2O  2.02 ± 0.03
C[SiH2]NC1[NH2+][SiH2]C([O-])=C1O  2.43 ± 0.03

C=CNN(BN)C(=O)C=N  0.00
N=C[C@@H]1O/C(=N\BN)[C@H]1N  0.02 ± 0.03
NBN1N=C[C@@H]2O[C@@]21CN  0.36 ± 0.03
NBN1NC=CO/C1=C\N  0.63 ± 0.03
N=C\C=[O+]/C(=C\N)/N=[BH-]\N  1.74 ± 0.09

CNCCN/C(F)=N\C=N  0.00
CNCCN1NC=NC1F  0.75 ± 0.03
CNCC[NH+]1N=C[N-]C1F  1.25 ± 0.03
CNCCN1C(F)N1C=N  2.00 ± 0.03

CN[C@H]([SiH3])C[C@H](C)O  0.00
CO[C@@H](C)C[C@H](N)[SiH3]  0.26 ± 0.02
CO[C@@H](C)C[C@H]([NH3+])[SiH2-]  1.92 ± 0.02

C[SiH2]PCC=O  0.00
CC1OC[SiH2]P1  0.33 ± 0.02
C1CP[SiH2]CO1  0.40 ± 0.02
C=CP[SiH2]CO  0.94 ± 0.02
COCCP=[SiH2]  1.54 ± 0.02
C1CP[SiH-]C[OH+]1  3.17 ± 0.02

CCC1CON=C1Cl  0.00
C/C=C(C)\C(Cl)=N\O  0.22 ± 0.02
C=C(CC)/C(Cl)=N\O  0.47 ± 0.02
CC1(/C(Cl)=N/O)CC1  0.51 ± 0.02
CC/C(C)=C(\Cl)N=O  0.78 ± 0.02

C/C(=C1/OP1)N(C)SN  0.00
CC(C1=PO1)N(C)SN  0.61 ± 0.03
[CH2-]/[N+](SN)=C(/C)C1OP1  1.16 ± 0.03

C=C1COC(NC)=N1  0.00
CC=C=NC(=O)NC  0.31 ± 0.02
C#C/N=C(/NC)OC  1.82 ± 0.02
C#CN/C(=N/C)OC  2.20 ± 0.02

CNC1=NPC[SiH](O)C1  0.00
CNC1=NPC[SiH]1CO  1.97 ± 0.03
C/N=C1/NPC[SiH]1CO  2.12 ± 0.03
CN/C=N/PC[SiH]1CO1  2.31 ± 0.03
CN[C@@H]1N=PC[Si@@H]1CO  2.63 ± 0.03
CNC1=[Si](CO)CPN1  3.05 ± 0.03